Isomers by computed energy, kcal/mol (electronic energies, gas phase; best shapes found; machine-learned potential)

C[C@H](O)[C@H]1CNCO1  0.0
C/C(O)=C/CNCO  6.1 ± 0.6
CC(O)/C=C/NCO  6.3 ± 0.6
C=NC[C@@H](O)[C@H](C)O  7.8 ± 0.6
CC(O)[C-]1C[NH2+]CO1  71.9 ± 0.6

---

CC1CBC=C/C1=N\N  0.0
N/N=C1/[C@H]2CB[C@@H]1CC2  2.3 ± 0.6
CC1=C(NN)C=CBC1  5.9 ± 0.6
CC1CBCC=C1N=N  8.2 ± 0.6
C[C@H]1CBC[C@H]2NN=C12  17.9 ± 0.6
CC1C=[BH-]CC=C1N=[NH2+]  48.3 ± 2.1

---

N#CC1=CNCC1  0.0
N#CC1(C=N)CC1  17.5 ± 0.5
N=C=C1C=NCC1  21.8 ± 0.5
N#CC1C=[NH+][CH-]C1  36.2 ± 0.5
C=[NH+][CH-]C(=C)C#N  44.3 ± 0.5

---

O/C=C\C=N\C(=S)Br  0.0
O[C@H]1[C@@H]2N=C(Br)S[C@H]12  8.2 ± 0.6
OC1[C@H]2[C@H]1N2C(=S)Br  59.8 ± 0.6
OC1C=[N+](C(=S)Br)[CH-]1  73.8 ± 2.1

---

CC(=O)[C@H]1C(=O)NC(=O)[C@@H]1B(O)O  0.0
O=CC[C@H]1C(=O)NC(=O)[C@@H]1B(O)O  8.6 ± 0.9
O=C1NC(=O)C(B(O)O)/C1=C\CO  15.4 ± 0.9
O=C1NC(=O)[C@H](B(O)O)[C@H]1[C@@H]1CO1  29.4 ± 0.9
O=C1N=C(O)[C@H]([C@@H]2CO2)[C@H]1B(O)O  46.3 ± 0.9
O=C1N[C@]2(O)OB(O)[C@@H]2[C@H]1[C@@H]1CO1  62.6 ± 0.9

---

C[C@H]1CCC[C@@H]1C=O  0.0
CCCC(C)C=C=O  15.6 ± 0.3
C/C=C\CC/C=C\O  24.2 ± 0.3
C=CCC(C)/C=C\O  25.7 ± 0.3
C=CCCC/C=C/O  27.2 ± 0.3